Calculated reactions, lowest barriers found (gas phase, no zero-point energy; relative to separate molecules; products apart, ions in contact; closed-shell steps only; from a machine-learned potential)

# O=CCOS(=O)(=O)[O-]

| product | reaction energy (eV) | barrier (eV) |
|---|---|---|
| O=CC=O.O=S([O-])O | 1.05 ± 0.02 | 2.52 ± 0.03 |
| C=C=O.O=S(=O)([O-])O | 0.37 ± 0.03 | 2.99 ± 0.03 |
| O=S(=O)([O-])O/C=C/O | 0.59 ± 0.02 | 3.12 ± 0.02 |

# C=C(C)CC(Cl)C#N

| product | reaction energy (eV) | barrier (eV) |
|---|---|---|
| C=C(C)CN=C=CCl | 1.40 ± 0.02 | 2.29 ± 0.02 |
| C=C(C)/C=C/C#N.Cl | 0.32 ± 0.02 | 2.68 ± 0.02 |
| CC1(C)CC1(Cl)C#N | 0.18 ± 0.02 | 3.01 ± 0.09 |
| C=C1CC(=N)C(Cl)C1 | -0.09 ± 0.02 | 3.26 ± 0.03 |
| CC1=CC(=N)C(Cl)C1 | -0.47 ± 0.02 | 4.07 ± 0.03 |

# O=[N+]([O-])OCc1ccccc1.OO

| product | reaction energy (eV) | barrier (eV) |
|---|---|---|
| O=[N+]([O-])OO.OCc1ccccc1 | 0.00 ± 0.04 | 1.62 ± 0.04 |
| O=[N+]([O-])OCC1=CC=CCC1OO | 0.66 ± 0.04 | 2.52 ± 0.04 |

# C=CO.O=C(O)CO[N+](=O)[O-]

| product | reaction energy (eV) | barrier (eV) |
|---|---|---|
| O=CCC(O)(O)CO[N+](=O)[O-] | -0.50 ± 0.03 | 1.04 ± 0.03 |
| O=C(O)CON1OCC(O)O1 | -0.71 ± 0.03 | 1.26 ± 0.03 |
| O=NOCC(O)OCC(=O)O | -1.91 ± 0.03 | 1.81 ± 0.04 |

# C#CCC(C#N)S(C)(=O)=O

| product | reaction energy (eV) | barrier (eV) |
|---|---|---|
| C#CCC(C#N)S(=C)(=O)O | 1.97 ± 0.03 | 2.91 ± 0.03 |
| C=C=COS(C)(=O)=CC#N | 2.14 ± 0.03 | 3.15 ± 0.03 |
| C=C1CC(C#N)S(=C)(=O)O1 | 0.96 ± 0.03 | 3.55 ± 0.03 |
| CS1(=O)=C(C#N)CC=CO1 | 0.81 ± 0.03 | 4.55 ± 0.03 |

# FB(F)F.O=[N+]([O-])OCC1CC1

| product | reaction energy (eV) | barrier (eV) |
|---|---|---|
| FB(F)OCC1CC1.O=[N+]([O-])F | 0.83 ± 0.04 | 1.26 ± 0.04 |
| [O-][N+](F)(OCC1CC1)OB(F)F | 2.48 ± 0.04 | 2.57 ± 0.04 |
| O=[N+](OCC1CC1)[B-](F)(F)OF | 3.03 ± 0.04 | 3.56 ± 0.04 |

# C=C/C(F)=C(/C)SC

| product | reaction energy (eV) | barrier (eV) |
|---|---|---|
| C=[S+][C-](C)/C(F)=C\C | 1.37 ± 0.02 | 1.79 ± 0.02 |
| CSC1(C)CC=C1F | 0.45 ± 0.02 | 2.06 ± 0.02 |
| CC/C=C(/F)C(C)=S | -0.07 ± 0.02 | 2.59 ± 0.03 |
| C=CC1(F)SC1(C)C | -0.07 ± 0.02 | 2.89 ± 0.02 |
| C=C(SC)/C(F)=C/C | 0.02 ± 0.02 | 3.51 ± 0.02 |
| C=C=C=C(C)SC.F | 1.35 ± 0.02 | 3.53 ± 0.02 |

# C#CCCO[N+](=O)[O-].CS

| product | reaction energy (eV) | barrier (eV) |
|---|---|---|
| C#CCCO.CS[N+](=O)[O-] | -0.88 ± 0.03 | 1.66 ± 0.03 |
| C#CCCON(O)OSC | 0.50 ± 0.03 | 1.73 ± 0.03 |
| C#CCCON=O.C[SH]=O | -0.16 ± 0.03 | 2.66 ± 0.03 |

# CC(C)C(C#N)C[SiH3]

| product | reaction energy (eV) | barrier (eV) |
|---|---|---|
| C=CC.N=C=CC[SiH3] | 2.25 ± 0.02 | 3.08 ± 0.02 |
| CC(C)C1C=N[SiH2]C1 | -0.55 ± 0.02 | 3.41 ± 0.02 |
| C[C@H]1C[SiH2]C[C@@H]1C#N.[H][H] | 0.52 ± 0.02 | 3.56 ± 0.02 |
| C=[SiH2].CC(C)C=C=N | 2.97 ± 0.02 | 3.57 ± 0.02 |
| CC(C)C1C[SiH2]C1=N | 0.76 ± 0.02 | 3.58 ± 0.03 |
| C[C@H]1CN[C][C@@H]1C[SiH3] | 1.70 ± 0.02 | 4.10 ± 0.03 |

# N/N=C(/O)CCl

| product | reaction energy (eV) | barrier (eV) |
|---|---|---|
| C=C(O)N=N.Cl | 0.86 ± 0.02 | 1.56 ± 0.02 |
| NNC(=O)CCl | -0.52 ± 0.02 | 1.57 ± 0.02 |
| N=N/C(O)=C/Cl.[H][H] | 1.72 ± 0.02 | 3.14 ± 0.02 |
| N=NC(O)CCl | 0.41 ± 0.02 | 3.37 ± 0.02 |
| CCl.NN=C=O | 0.62 ± 0.02 | 3.91 ± 0.02 |

# C=C(C1CC1)C(O)(O)F

| product | reaction energy (eV) | barrier (eV) |
|---|---|---|
| C=C(C(=O)O)C1CC1.F | -0.13 ± 0.03 | 1.35 ± 0.03 |
| C=C(C(=O)F)C1CC1.O | 0.11 ± 0.03 | 2.01 ± 0.03 |
| C[C@]1(C2CC2)O[C@@]1(O)F | 0.61 ± 0.03 | 2.54 ± 0.03 |

# C=NCN[C@H]1CP[C@@H]1C(=C)C

| product | reaction energy (eV) | barrier (eV) |
|---|---|---|
| C=NC[NH2+]C1CP/C1=C(/[CH2-])C | 2.23 ± 0.03 | 2.76 ± 0.03 |
| C=NCN/C=C/C(=C)C.C=P | 1.11 ± 0.03 | 2.84 ± 0.03 |
| C=NC/N=C\C(PC)C(=C)C | 0.10 ± 0.03 | 3.90 ± 0.03 |
| C=NC/N=C/C(PC)C(=C)C | 0.00 ± 0.03 | 3.95 ± 0.03 |